Reactions found by calculation (electronic energies, gas phase; relative to separate molecules; from a machine-learned potential, ±0.8 kcal/mol)

CO[CH:3]1CO1.PC(/N=[N:2]/Cl)=[CH2:1]>>CO[C:3]1([N:2](Cl)/N=C(/P)[CH3:1])CO1
broken C3-H4; formed C1-H4, N2-C3
barrier 47.0 kcal/mol   energy change -16.3 kcal/mol

COC1O[CH2:3]1.PC(/N=[N:2]/Cl)=[CH2:1]>>CO[C@H]1O[C@H:3]1[N:2](Cl)/N=C(/P)[CH3:1]
broken C3-H4; formed C1-H4, N2-C3
barrier 48.7 kcal/mol   energy change -14.2 kcal/mol

CO[CH:3]1CO1.PC(/N=[N:2]/Cl)=[CH2:1]>>CO[C:3]1([CH2:1]/C(P)=N\[NH:2]Cl)CO1
broken C3-H4; formed C1-C3, N2-H4
barrier 49.0 kcal/mol   energy change -18.6 kcal/mol

COC1O[CH2:3]1.PC(/N=[N:2]/Cl)=[CH2:1]>>CO[C@H]1O[C@@H:3]1[CH2:1]/C(P)=N\[NH:2]Cl
broken C3-H4; formed C1-C3, N2-H4
barrier 50.2 kcal/mol   energy change -19.0 kcal/mol

C1OC1O[CH3:3].PC(/N=[N:2]/Cl)=[CH2:1]>>P/C(=N/[NH:2]Cl)[CH2:1][CH2:3]OC1CO1
broken C3-H4; formed C1-C3, N2-H4
barrier 56.5 kcal/mol   energy change -17.9 kcal/mol